[R]C=CC=O with ammonia (addition): computed barriers for 6 substituents R (gas phase, electronic energies; relative to separate molecules; lowest routes found; machine-learned potential, ±2 kJ/mol)

R = acetyl: CC(=O)/C=C/C=O.N → CC(=O)C(N)CC=O

| R | barrier (kJ/mol) | reaction energy (kJ/mol) |
|---|---|---|
| fluoromethyl | 169 | -66 |
| difluoromethyl | 168 | -76 |
| allyl | 184 | -56 |
| vinyl | 197 | -39 |
| acetyl | 162 | -57 |
| methyl | 187 | -48 |